[1,3] hydrogen shift, calculated barrier and reaction energy (gas phase, electronic energies; closed-shell steps only; machine-learned potential, ±2 kJ/mol)

(barrier, reaction energy; kJ/mol)
- OCCC1=NCCO1 → OC/C=C1\NCCO1: 330, 72
- CSNC1=C=C(C)CCCN1 → CS[N-]C1=C=C(C)CCC[NH2+]1: 191, 128
- C=C1C(=N)NC(F)=C=C1F → C=C1C(F)=C=C(F)N=C1N: 175, -3
- C=C(N)/C(C)=N\[SiH2]C → C=C(N)C(=C)N[SiH2]C: 257, -9
- O=C1COC(C[SiH3])S1 → OC1=COC(C[SiH3])S1: 332, 96
- C=NCNC(=S)CO → C=NC/N=C(/S)CO: 173, 62
- CCC(Br)C(=O)F → CC/C(Br)=C(\O)F: 333, 98
- CNC(=S)C(C)CN → CN/C(S)=C(/C)CN: 264, 98
- CC/N=C(\CN)CO → CCN/C(=C/O)CN: 282, 10
- CC(C)C1=NCCO1 → CC(C)=C1NCCO1: 330, 60